Isomers by computed energy, kcal/mol (gas phase, electronic energies; best shapes found; from a machine-learned potential, ±0.5 kcal/mol)

isomer,energy
PCC(Cl)=C=CS,0.0
PCC(S)=C=CCl,1.7
C=C=C(P)C(S)Cl,1.9
PCC#CC(S)Cl,4.2

isomer,energy
F/C=C/OC1C=CC1,0.0
FC1=C2OC2CCC1,20.2
FC#COC1CCC1,31.1
F/C=[C-]/[O+]=C1CCC1,48.8